Computed barriers and reaction energies (gas phase, electronic energies; products apart; closed-shell steps only; ±0.4 kcal/mol)

C[C@@H]1C[C@:1]([OH:2])([F:3])[C@@]1(F)Cl>>C[C@@H]1C[C:1](=[O:2])[C@@]1(F)Cl.[FH:3]
broken C1–F3, O2–H4; formed F3–H4
reaction energy 13.4 kcal/mol, barrier 47.9 kcal/mol

C[C@@H:1]1C[C@](O)(F)[C@@:2]1(F)[Cl:3]>>C[C:1]1=[C:2](F)C(O)(F)C1.[ClH:3]
broken C1–H4, C2–Cl3; formed Cl3–H4
reaction energy 23.0 kcal/mol, barrier 60.4 kcal/mol

C[C@H]1[C@](F)(Cl)[C@@:2](O)([F:3])[CH2:1]1>>C[C@H]1[C@](F)(Cl)[C:2](O)=[CH:1]1.[FH:3]
broken C1–H4, C2–F3; formed F3–H4
reaction energy 22.4 kcal/mol, barrier 65.1 kcal/mol

C[C@@H:1]1[CH2:2][C@](O)(F)[C@@:3]1(F)[Cl:4]>>C[C@H:1]([C@:3]1(F)[C@@](O)(F)[CH2:2]1)[Cl:4]
broken C1–C2, C3–Cl4; formed C1–Cl4, C2–C3
reaction energy 14.7 kcal/mol, barrier 65.5 kcal/mol

O[PH:1][CH:2]1CC[CH2:3]1>>C1C[CH:3]=[CH:2]1.O[PH2:1]
broken P1–C2, C3–H4; formed P1–H4
reaction energy 34.4 kcal/mol, barrier 59.9 kcal/mol

C1C[CH2:3][CH:2]1P[OH:1]>>C(C[CH3:3])/[CH:2]=[PH+]\[O-:1]
broken O1–H4, C2–C3; formed C3–H4
reaction energy -0.6 kcal/mol, barrier 65.2 kcal/mol

C1C[CH:3]([PH:2][OH:1])C1>>C1C[C:3](=[PH:2])C1.[OH2:1]
broken O1–P2, C3–H4; formed O1–H4
reaction energy 30.0 kcal/mol, barrier 67.6 kcal/mol

C1C[CH:3]([PH:2][OH:1])C1>>C1C[CH2:3]C1.[O:1]=[PH:2]
broken O1–H4, P2–C3; formed C3–H4
reaction energy 27.8 kcal/mol, barrier 71.7 kcal/mol

C1C[CH2:4][CH:3]1[PH:2][OH:1]>>C1C[CH2:4][PH:2][CH:3]1[OH:1]
broken O1–P2, C3–C4; formed O1–C3, P2–C4
reaction energy -5.5 kcal/mol, barrier 80.7 kcal/mol